Computed reactions and barriers (electronic energies, gas phase; relative to the pair in contact; products in contact; ±2 kJ/mol)

reactant: C[S-:2].O=C=[CH:1]c1ccco1
product: C[SH:2].[O-]C#[C:1]c1ccco1
bonds: broken C1–H3; formed H3–S2
barrier: 15 kJ/mol
reaction energy: 9 kJ/mol

* * *

reactant: C=[NH2+:3].CS(C=[C:1]=O)=[O:2]
product: C=[NH+:3]/[C:1]([O-])=C\[S+](C)[OH:2]
bonds: broken N3–H4; formed C1–N3, O2–H4
barrier: 99 kJ/mol
reaction energy: 17 kJ/mol

* * *

reactant: C=[NH2+:2].O=C=[CH:1]c1ccccc1
product: C=[NH:2].[O+]#C[CH2:1]c1ccccc1
bonds: broken N2–H3; formed C1–H3
barrier: 52 kJ/mol
reaction energy: 38 kJ/mol

* * *

reactant: O=[C:2]=[CH:1]Cl.[CH2:3]=[NH2+:4]
product: O=[C:2]1[CH:1](Cl)[CH2:3][NH2+:4]1
bonds: formed C1–C3, C2–N4
barrier: 7 kJ/mol
reaction energy: -79 kJ/mol

reactant: C=[NH2+:2].O=C=[CH:1]Cl
product: C=[NH:2].[O+]#C[CH2:1]Cl
bonds: broken N2–H3; formed C1–H3
barrier: 39 kJ/mol
reaction energy: 36 kJ/mol

* * *

reactant: O=[C:2]=[CH:1]Br.[CH2:3]=[NH2+:4]
product: O=[C:2]1[CH:1](Br)[CH2:3][NH2+:4]1
bonds: formed C1–C3, C2–N4
barrier: 5 kJ/mol
reaction energy: -77 kJ/mol

reactant: BrC=[C:1]=[O:2].C=[NH2+:3]
product: C=[NH+:3]/[C:1](=C\Br)[OH:2]
bonds: broken N3–H4; formed C1–N3, O2–H4
barrier: 189 kJ/mol
reaction energy: -72 kJ/mol

reactant: Br[CH:1]=C=[O:2].[CH2:3]=[NH2+:4]
product: Br[C:1]#C[O:2][CH2:3][NH3+:4]
bonds: broken C1–H5; formed O2–C3, H5–N4
barrier: 200 kJ/mol
reaction energy: 114 kJ/mol

* * *

reactant: C=[NH2+:3].O=C=C[C:1](F)(F)[F:2]
product: C=[NH:3].[FH:2].[O+]#CC=[C:1](F)F
bonds: broken C1–F2, N3–H4; formed F2–H4
barrier: 85 kJ/mol
reaction energy: 84 kJ/mol

reactant: O=C=C[C:1](F)(F)[F:2].[NH2+]=[CH2:3]
product: N[CH2:3][F:2].[O+]#CC=[C:1](F)F
bonds: broken C1–F2; formed F2–C3
barrier: 103 kJ/mol
reaction energy: 92 kJ/mol

* * *

reactant: NC(C=C=O)=[O:1].[NH2+]=[CH2:2]
product: N[CH2:2][O:1]C(=[NH2+])C=C=O
bonds: formed O1–C2
barrier: 4 kJ/mol
reaction energy: -16 kJ/mol

* * *

reactant: C=[NH2+:2].O=C=CC=[CH2:1]
product: C=[NH:2].[O+]#C/C=C/[CH3:1]
bonds: broken N2–H3; formed C1–H3
barrier: 43 kJ/mol
reaction energy: 7 kJ/mol

reactant: C=C[CH:1]=C=O.C=[NH2+:2]
product: C=C[CH2:1]C#[O+].C=[NH:2]
bonds: broken N2–H3; formed C1–H3
barrier: 45 kJ/mol
reaction energy: 36 kJ/mol

reactant: O=[C:1]=CC=[CH2:2].[CH2:3]=[NH2+:4]
product: O=[C:1]1C=C[CH2:2][NH2+:4][CH2:3]1
bonds: formed C1–C3, C2–N4
barrier: 78 kJ/mol
reaction energy: -143 kJ/mol